Easiest reactions found, calculated (gas phase, no zero-point energy; reactants and products apart; from a machine-learned potential)

Reactions of O=C(CCl)N1CSC1
  C=[N+](C[S-])C(=O)CCl   energy change 29 ± 1 kcal/mol, Ea = 42 ± 2 kcal/mol  (ring opening)
  O/C(=C/Cl)N1CSC1   energy change 24 ± 1 kcal/mol, Ea = 62 ± 1 kcal/mol  ([1,3] hydrogen shift)
  [O-]/C(=C\Cl)[NH+]1CSC1   energy change 40 ± 1 kcal/mol, Ea = 71 ± 1 kcal/mol  ([1,3] hydrogen shift)
  C1=NCS1.O=CCCl   energy change 30 ± 1 kcal/mol, Ea = 77 ± 1 kcal/mol

Reactions of C1NC2CN1O2.[OH+]=C1[BH-]2OC21
  O=C1BO[C@@H]1N1CN[C@H](O)C1   energy change -97 ± 1 kcal/mol, Ea = 24 ± 2 kcal/mol